Computed activation energies (gas phase, electronic energies; relative to separate molecules; closed-shell steps only)

**C[C@@H](ON)[C@@](C)(F)C=N**
- C[C@H]1ON[C@H](N)[C@]1(C)F: barrier 44.4 ± 0.7 kcal/mol
- C=C(C=N)C(C)ON.F: barrier 59.7 ± 0.6 kcal/mol  (loss of hydrogen fluoride)
- C/C(C=N)=C(\C)ON.F: barrier 66.7 ± 0.6 kcal/mol  (loss of hydrogen fluoride)
- CC(=C=N)C(C)ON.F: barrier 72.3 ± 0.6 kcal/mol  (loss of hydrogen fluoride)

* * *

**N[C@@H]1O[C@@H]1C1=CCO1**
- C=CC(=O)[C@H]1O[C@H]1N: barrier 30.5 ± 0.6 kcal/mol  (ring opening)
- N=CC(O)C1=CCO1: barrier 33.8 ± 0.6 kcal/mol
- N=CO/C=C1\CCO1: barrier 34.0 ± 0.6 kcal/mol
- NCC(=O)C1=CCO1: barrier 36.3 ± 0.6 kcal/mol
- NC1CO/C1=C/C=O: barrier 58.5 ± 0.6 kcal/mol
- NC(O)/C=C1/C=CO1: barrier 73.3 ± 0.6 kcal/mol
- NC(O)/C=C1\C=CO1: barrier 80.9 ± 0.6 kcal/mol

* * *

**COCC(F)=S.FC1=C[C@@H]2S[C@H]12**
- CO/C=C(/F)S[C@@]1(F)C[C@@H]2S[C@@H]21: barrier 23.7 ± 0.9 kcal/mol  (addition)

* * *

**C#CC#CPC.CC(CO)CO**
- C#C/C(=C\PC)OCC(C)CO: barrier 49.5 ± 0.9 kcal/mol  (addition)
- C=C=C=C(OCC(C)CO)PC: barrier 55.5 ± 0.8 kcal/mol  (addition)
- C#C/C(O)=C(/CC(C)CO)PC: barrier 77.7 ± 0.9 kcal/mol

* * *

**C=CC#CC(C=C)NCO**
- OCN[C@@H]1C2=C=CCC[C@H]21: barrier 49.5 ± 0.7 kcal/mol
- C=C=C=C1[C@@H](C)[C@H]1NCO: barrier 61.3 ± 0.7 kcal/mol
- C=C/C=C1/OCNC1C=C: barrier 61.9 ± 0.7 kcal/mol
- C=C/C=C1\C(C=C)N1CO: barrier 91.0 ± 0.8 kcal/mol

* * *

**[BH3-]/[NH+]=C/C1CCC1**
- [BH3-]/[NH+]=C/C(=C)CC: barrier 79.2 ± 2.1 kcal/mol